Calculated reactions, lowest barriers found (electronic energies, gas phase; products apart; closed-shell steps only; machine-learned potential, ±0.6 kcal/mol)

CN(C)CC(N)CC#N

| product | barrier (kcal/mol) | reaction energy (kcal/mol) | kind |
|---|---|---|---|
| C=C=N.CN(C)CC=N | 59.2 | +47.3 |  |
| C[NH+](C)C[C-](N)CC#N | 64.0 | +56.6 | [1,3] hydrogen shift |
| CN(C)/C=C\CC#N.N | 75.7 | +16.4 | loss of ammonia |
| CN(C)C.N#CCC=N | 100.7 | +23.1 |  |
| CN(C)[C@H]1C(=N)C[C@H]1N | 106.7 | +23.2 |  |